Retro-[4+2] cycloaddition, calculated reaction energy (gas phase, electronic energies; products apart; closed-shell steps only; machine-learned potential, ±0.6 kcal/mol)

reaction energy in kcal/mol
C#CC1=C=CNSP1O>>C#CC#CC=N.OP=S  -5.2
CN1OC(Cl)=C=C(Br)S1>>CN=O.S=C(Br)C#CCl  10.2
SC1=CCCCS1>>C=C.C=CC(=S)S  38.7
NC1=C(Cl)NC(=O)OC1>>C=C(N)C(=N)Cl.O=C=O  -2.2
FN1CN=CSO1>>C=NC=S.O=NF  -6.4
ClC1=C=COCO1>>C=O.O=CC#CCl  0.3
C[C@H]1CN=C[C@@H](C)C1>>C=CC.C=N/C=C/C  44.5
CC12C=C(NCN1)OC2>>C=N.CC1=CC(=N)OC1  -37.7
ClC1=C=COCO1>>C#CC(=O)Cl.C=O  -13.7
CC(C)=C1NC=C([SiH3])SN1>>CC(C)=C=N.N=CC([SiH3])=S  37.9
CC1CCON=C1S>>C/C=C(\S)N=O.C=C  43.5
CC1=NC(=O)CC(=O)C1>>C=C(C)N=C=O.C=C=O  32.9